Calculated reaction path (gas phase, no zero-point energy; ±0.6 kcal/mol)

C#CC(=C)/C(C)=C(/O)F → C#CC(=C)C(C)=C=O.F (loss of hydrogen fluoride)

Start (Å)
C -2.366 -1.151 1.740
C -1.524 -0.454 1.230
C -0.545 0.429 0.662
C -0.525 1.704 1.102
C 0.399 -0.039 -0.359
C 1.398 0.939 -0.908
C 0.421 -1.290 -0.830
O 1.278 -1.735 -1.765
F -0.403 -2.259 -0.436
H -3.099 -1.782 2.176
H -1.229 2.028 1.853
H 0.181 2.424 0.723
H 2.034 0.469 -1.651
H 0.893 1.785 -1.376
H 2.033 1.330 -0.113
H 1.082 -2.662 -1.923

Saddle point (Å), 49.4 kcal/mol above the start
C -2.269 -1.279 1.606
C -1.453 -0.523 1.141
C -0.508 0.424 0.627
C -0.541 1.682 1.109
C 0.470 0.041 -0.395
C 1.449 1.072 -0.907
C 0.629 -1.143 -0.965
O 1.244 -1.863 -1.780
F -0.377 -2.420 -0.517
H -2.980 -1.959 2.004
H -1.266 1.951 1.860
H 0.142 2.443 0.765
H 2.109 0.643 -1.656
H 0.915 1.908 -1.358
H 2.060 1.452 -0.088
H 0.403 -2.693 -1.321

Product (Å), 1.9 kcal/mol from the start
C -1.918 -1.277 1.278
C -1.236 -0.319 1.009
C -0.346 0.719 0.582
C -0.411 1.964 1.086
C 0.637 0.333 -0.437
C 1.640 1.307 -0.988
C 0.615 -0.915 -0.864
O 0.603 -2.017 -1.247
F -1.222 -4.084 -0.345
H -2.522 -2.117 1.520
H -1.148 2.207 1.834
H 0.263 2.739 0.758
H 2.282 0.840 -1.732
H 1.129 2.149 -1.458
H 2.271 1.692 -0.188
H -0.609 -3.485 -0.683

Changing bonds at start, saddle and product (Å; atoms numbered as listed): C7–F9 1.33, 1.69, 3.70; O8–H16 0.96, 1.27, 1.99; F9–H16 2.14, 1.15, 0.92


CC(=O)CP1OCCC1NBr → CC(=O)CP(Br)OCCC=N

Start (Å)
C -2.621 -1.988 -0.873
C -1.230 -2.009 -0.298
O -0.401 -2.825 -0.636
C -0.886 -0.940 0.708
P -0.719 0.714 -0.156
O 0.291 0.332 -1.383
C 1.605 -0.007 -0.912
C 1.950 1.000 0.183
C 0.655 1.364 0.938
N 0.457 2.778 1.284
Br 0.413 3.883 -0.263
H -3.337 -2.261 -0.095
H -2.877 -0.982 -1.209
H -2.691 -2.690 -1.697
H -1.696 -0.810 1.430
H 0.022 -1.237 1.229
H 1.598 -1.035 -0.543
H 2.276 0.058 -1.764
H 2.337 1.908 -0.279
H 2.708 0.605 0.858
H 0.602 0.857 1.904
H 1.289 3.114 1.761

Saddle point (Å), 44.1 kcal/mol above the start
C -2.676 -1.804 -1.069
C -1.299 -1.880 -0.472
O -0.443 -2.632 -0.884
C -0.989 -0.920 0.657
P -0.690 0.794 -0.083
O 0.464 0.465 -1.117
C 1.706 -0.064 -0.607
C 2.149 0.916 0.478
C 0.969 1.286 1.350
N 0.550 2.515 1.561
Br 0.018 3.687 -0.995
H -3.418 -2.082 -0.319
H -2.895 -0.777 -1.369
H -2.749 -2.464 -1.927
H -1.846 -0.787 1.321
H -0.145 -1.314 1.215
H 1.544 -1.076 -0.240
H 2.394 -0.088 -1.445
H 2.522 1.825 0.008
H 2.938 0.471 1.087
H 0.609 0.559 2.076
H 1.031 3.203 0.965

Product (Å), -25.8 kcal/mol from the start
C -2.949 -1.601 -1.039
C -1.614 -1.367 -0.388
O -0.777 -2.240 -0.297
C -1.347 0.027 0.133
P -0.747 1.123 -1.238
O 0.737 0.613 -1.536
C 1.684 -0.137 -0.746
C 2.364 0.679 0.350
C 1.749 0.486 1.708
N 1.371 1.374 2.533
Br -0.495 2.976 0.036
H -3.738 -1.494 -0.294
H -3.127 -0.847 -1.808
H -2.983 -2.596 -1.472
H -2.272 0.501 0.469
H -0.640 0.000 0.960
H 1.188 -1.018 -0.340
H 2.413 -0.462 -1.483
H 2.394 1.734 0.076
H 3.396 0.327 0.416
H 1.629 -0.555 2.015
H 1.510 2.306 2.139

Bond lengths, start to saddle to product (Å; atoms in order): P5–C9 1.87, 2.25, 3.91; N10–Br11 1.90, 2.86, 3.50; P5–Br11 3.37, 3.12, 2.26


CC1N=C(CN)CCO1 → C=C(CN)/N=C/C.C=O (retro-[4+2] cycloaddition)

Start (Å)
C 0.498 -2.640 -0.653
C 0.514 -1.358 0.136
N -0.622 -0.522 -0.238
C -0.529 0.681 0.168
C -1.592 1.693 -0.177
N -2.716 1.216 -0.953
C 0.620 1.122 1.029
C 1.937 0.510 0.540
O 1.741 -0.714 -0.148
H 1.337 -3.271 -0.369
H -0.435 -3.169 -0.471
H 0.568 -2.407 -1.713
H 0.444 -1.569 1.213
H -1.106 2.512 -0.715
H -1.958 2.134 0.755
H -2.365 0.787 -1.800
H -3.162 0.458 -0.452
H 0.693 2.208 1.072
H 0.410 0.776 2.045
H 2.612 0.352 1.384
H 2.423 1.182 -0.166

Saddle point (Å), 48.0 kcal/mol above the start
C 0.438 -2.657 -0.844
C 0.171 -1.502 0.051
N -0.545 -0.495 -0.377
C -0.550 0.641 0.352
C -1.335 1.777 -0.270
N -2.595 1.386 -0.878
C 0.299 0.870 1.424
C 2.032 0.568 0.398
O 2.078 -0.667 0.135
H 1.371 -3.138 -0.563
H -0.371 -3.385 -0.742
H 0.486 -2.328 -1.877
H 0.332 -1.662 1.114
H -0.710 2.230 -1.045
H -1.521 2.547 0.477
H -2.418 0.607 -1.501
H -3.221 1.035 -0.164
H 0.286 1.852 1.879
H 0.605 0.063 2.073
H 2.597 0.946 1.256
H 1.880 1.292 -0.410

Product (Å), 27.9 kcal/mol from the start
C 0.327 -2.342 -1.068
C -0.161 -1.278 -0.149
N -0.184 -0.051 -0.487
C -0.579 0.900 0.476
C -1.619 1.865 -0.020
N -2.883 1.248 -0.414
C -0.021 0.968 1.691
C 3.039 -0.039 0.001
O 2.850 -0.980 0.734
H 1.192 -2.833 -0.622
H -0.441 -3.102 -1.216
H 0.605 -1.914 -2.027
H -0.495 -1.583 0.847
H -1.222 2.390 -0.890
H -1.818 2.606 0.752
H -2.718 0.586 -1.163
H -3.260 0.716 0.360
H -0.314 1.745 2.380
H 0.753 0.275 1.993
H 4.044 0.394 -0.122
H 2.217 0.415 -0.570

Changing bonds at start, saddle and product (Å; atoms numbered as listed): C2–O9 1.42, 2.08, 3.15; C7–C8 1.53, 2.04, 3.64